Calculated barriers (gas phase, electronic energies; relative to separate molecules; closed-shell steps only; machine-learned potential)

Reactions of CO.N#Cc1ccc(-c2ccco2)cc1

| product | barrier (kJ/mol) |
|---|---|
| COC(=N)c1ccc(-c2ccco2)cc1 | 214 ± 4 |

Reactions of Cc1cnncn1.N#COC1CO1

| product | barrier (kJ/mol) |
|---|---|
| C[C@]12C=NN(C=N1)C(O[C@@H]1CO1)=N2 | 127 ± 4 |
| C=C1N=CN=N[C@H]1C(=N)O[C@@H]1CO1 | 190 ± 4 |
| CC1=N[C@H]([C@H]2O[C@H]2OC#N)N=NC1 | 235 ± 4 |

Reactions of [SiH3]OC1=NCCCC1

| product | barrier (kJ/mol) |
|---|---|
| C=C.C=NC(=C)O[SiH3] | 302 ± 2 |
| [SiH3]O[C@H]1[C@@H]2CCCN21 | 361 ± 9 |
| OC1=CCCCN1[SiH3] | 363 ± 2 |
| C1=CCCCN=1.O[SiH3] | 364 ± 2 |
| C=CCNC(=C)O[SiH3] | 415 ± 3 |
| C=CCC(N=C)O[SiH3] | 418 ± 2 |
| C=C(/N=C\CC)O[SiH3] | 454 ± 9 |
| C=N/C(=C\CC)O[SiH3] | 466 ± 2 |

Reactions of CC#CC=O.NO

| product | barrier (kJ/mol) |
|---|---|
| C/[C-]=C(/C=O)[NH2+]O | 106 ± 2 |
| CC(=C=CO)ON | 148 ± 2 |
| C/C=C(\C=O)ON | 191 ± 2 |
| C/C(=C\C=O)ON | 216 ± 2 |